Calculated reactions, lowest barriers found (electronic energies, gas phase; reactants and products apart; closed-shell steps only; ±1.8 kJ/mol)

Reactant: C[C@H]1CO[C@H](OP(=O)(O)O)C1
Product: CC1C=COC1.O=P(O)(O)O
Barrier: 151 kJ/mol
Reaction energy: +92 kJ/mol

Reactant: NP1[C@H]2C[C@H]21.SC1COCN1
Product: N=PC1CC1.SC1COCN1
Barrier: 97 kJ/mol
Reaction energy: -26 kJ/mol

Reactant: C=C(CN)NC
Product: C/N=C(/C)CN
Barrier: 275 kJ/mol
Reaction energy: +6 kJ/mol

Reactant: C=C(CN)NC
Product: CNC1(C)CN1
Barrier: 276 kJ/mol
Reaction energy: +60 kJ/mol

Reactant: C=C(CN)NC
Product: C=C([CH-]N)[NH2+]C
Barrier: 322 kJ/mol
Reaction energy: +234 kJ/mol

Reactant: C=C(CN)NC
Product: CN[C@H]1C[C@H]1N
Barrier: 333 kJ/mol
Reaction energy: +61 kJ/mol